Isomers by computed energy, kJ/mol (gas phase, electronic energies; best shapes found; machine-learned potential)

isomer,energy
CN(C(=O)Br)C(=S)Br,0
C/N=C(\Br)SC(=O)Br,6 ± 2
C/N=C(\Br)OC(=S)Br,86 ± 2

isomer,energy
C=C/C=C(/C)C=O,0
C=C/C=C(\C)C=O,3 ± 1
C=CC1OC=C1C,121 ± 1
C=C=CO/C=C/C,160 ± 1

isomer,energy
N=C1CCC=C1CCl,0
C=C/C(=C/Cl)C(C)=N,87 ± 2
C=C/C(=C/Cl)C(=C)N,103 ± 2

isomer,energy
CC(C)CC(=N)CS,0
CC(C)C/C(N)=C\S,9 ± 2
CC(C)CC(N)C=S,27 ± 2

isomer,energy
N#C/N=C1/CCC1Br,0
C=C(Br)C(=C)N=C=N,11 ± 3
N=C=NC1=C(Br)CC1,31 ± 2
CCC(Br)=C=NC#N,53 ± 2
NC1=NC12CC=C2Br,124 ± 2
N=C1N=C2CCC12Br,169 ± 2

isomer,energy
C/C=C(\Cl)C1=NOCO1,0
CC=C=C(N=O)OCCl,191 ± 3
C=CC1=C(OCCl)N1O,273 ± 3

isomer,energy
CO[C@]1(C)CS[C@@H]1N,0
COC(C)(C=N)CS,14 ± 2
C[OH+][C-](C)CSC=N,321 ± 2

isomer,energy
C=NC(=C)C[SiH2]O,0
C=NC(=O)C[SiH2]C,59 ± 2
C=NC1(O)C[SiH2]C1,148 ± 2

isomer,energy
CCC(F)(P)C(=O)S,0
CCC(F)(P)C(O)=S,18 ± 2
CC[C@]1(F)P[C@@]1(O)S,86 ± 2

isomer,energy
C/C=C1\OC=C(C)C1CC,0
C/C=C(\C=C(\C)C=O)CC,11 ± 2
C/C=C\C(CC)=C(\C)C=O,13 ± 2
CC=C=C(CC)C(C)C=O,74 ± 2